Loss of propene, calculated (gas phase, electronic energies; closed-shell steps only)

(barrier; kJ/mol)
C=C(C)C(N)PC(C)(O)O → C=CC.CC(O)(O)PC=N: 476 ± 3
CC(C)N=C=C=CO → C=CC.N#C/C=C\O: 147 ± 3
CC(C)N=C=C=CO → C=CC.N#C/C=C/O: 156 ± 2
CCC[Si](C)(Br)C=S → C/[Si](Br)=C/S.C=CC: 236 ± 2
C/C=C(/CN)OC(C)C → C=CC.CCC(=O)CN: 187 ± 3
C#CC(C)(N=C)C(C)C → C#C/C(C)=N\C.C=CC: 228 ± 3
CC/C=C/SCCC → C=CC.CCCC=S: 201 ± 2
C/C=C/C(C)(C)N → C=CC.CC(C)=N: 417 ± 2
C#CC(C)N(C)CC=C → C#CC(C)N=C.C=CC: 219 ± 3
C=C(O)COC(C)C → C=C(O)CO.C=CC: 296 ± 1
C=CC1(OCCC)CCNC1 → C=CC.C=CC1(O)CCNC1: 310 ± 3
C#CC(C)(N=C)C(C)C → C=C=C(C)N=C.C=CC: 262 ± 3